Lowest calculated barriers found (electronic energies, gas phase; products apart, ions in contact; closed-shell steps only)

# CCO[C@H](C=N)[C@H](C)C(C)C
1. CC(C)C(C)/C=C\N.CC=O; energy change +0.24 ± 0.03 eV   Ea = 2.50 ± 0.03 eV  (loss of acetaldehyde)


# CC(Cl)(OCN)SN
1. C/C(Cl)=[O+]\CN.N[S-]; energy change +2.57 ± 0.09 eV   Ea = 2.64 ± 0.09 eV  (dissociation)
2. C=C(Cl)SN.NCO; energy change +0.96 ± 0.02 eV   Ea = 3.50 ± 0.02 eV


# S=C1[C@H](S)N[C@@]12CS2
1. NC1(C(=S)C=S)CS1; energy change -0.39 ± 0.02 eV   Ea = 1.43 ± 0.02 eV
2. S=C1/C(=C\S)NC1S; energy change -0.14 ± 0.02 eV   Ea = 1.87 ± 0.03 eV
3. S=C[C@H]1N[C@@H](S)C1=S; energy change +0.13 ± 0.02 eV   Ea = 2.06 ± 0.03 eV
4. S.S=C1C=NC12CS2; energy change +0.91 ± 0.02 eV   Ea = 2.16 ± 0.09 eV  (loss of hydrogen sulfide)
5. S=C=C(CS)/N=C\S; energy change -0.10 ± 0.02 eV   Ea = 2.49 ± 0.09 eV
6. S=CC1=C(S)C(S)N1; energy change +0.06 ± 0.02 eV   Ea = 2.81 ± 0.09 eV


# C=C(C)C1(CN)CCONS1
1. C=C(C)[C-]1CCON[SH+]1.C=N; energy change +3.01 ± 0.03 eV   Ea = 3.19 ± 0.03 eV


# C#COC(C)(O)CO
1. C=C=O.CC(=O)CO; energy change -1.02 ± 0.01 eV   Ea = 0.73 ± 0.01 eV  (loss of ketene)
2. C=C(O)CO.C=C=O; energy change -0.45 ± 0.01 eV   Ea = 1.42 ± 0.01 eV  (loss of ketene)
3. C#CO.CC(=O)CO; energy change +0.44 ± 0.01 eV   Ea = 1.56 ± 0.01 eV
4. C/C(O)=C\O.C=C=O; energy change -0.38 ± 0.01 eV   Ea = 1.59 ± 0.01 eV  (loss of ketene)


# C=C(CN(N)CS)N=O
1. C=C(C[NH+](N)C[S-])N=O; energy change +0.63 ± 0.03 eV   Ea = 1.40 ± 0.03 eV  ([1,3] hydrogen shift)
2. NN(CS)CC1=NOC1; energy change -0.09 ± 0.03 eV   Ea = 1.64 ± 0.03 eV  (ring closure (ring of 4))
3. CC(CN(N)C[S-])=[N+]=O; energy change +0.90 ± 0.09 eV   Ea = 2.04 ± 0.09 eV  ([1,6] hydrogen shift)
4. NN1CSCC(N=O)C1; energy change -0.63 ± 0.03 eV   Ea = 2.06 ± 0.03 eV
5. C=C(/C=N/CS)N=O.N; energy change -0.25 ± 0.03 eV   Ea = 2.84 ± 0.03 eV  (loss of ammonia)
6. C=C(C/N=C/S)N=O.N; energy change -0.55 ± 0.03 eV   Ea = 2.94 ± 0.03 eV  (loss of ammonia)
7. C=C(CNN)N=O.C=S; energy change +1.11 ± 0.03 eV   Ea = 3.67 ± 0.03 eV